Easiest reactions found, calculated (electronic energies, gas phase; reactants and products apart; closed-shell steps only)

reaction, barrier, reaction energy (kcal/mol)
C=C1C(=C)C1C.OCC(F)(Cl)Cl>>CC1=C(COCC(F)(Cl)Cl)C1C,53.6 ± 0.8,-11.1 ± 0.8
C=C1C(=C)C1C.OCC(F)(Cl)Cl>>C=C1[C@H](C)[C@@H]1COCC(F)(Cl)Cl,54.1 ± 0.8,-21.6 ± 0.8
C=CC(=O)C(C)PNC>>CNP1[C@H](C)C(=O)[C@H]1C,49.6 ± 2.1,-10.8 ± 0.6
C=CC(=O)C(C)PNC>>C/C=P\NC.C=CC=O,54.6 ± 0.6,24.5 ± 0.6
C=CC(=O)C(C)PNC>>C[C@H]1C(=O)[C@H](C)PN1C,54.7 ± 0.6,-16.2 ± 0.6
C=CC(=O)C(C)PNC>>CNP1CCC(=O)C1C,74.2 ± 0.6,-22.1 ± 0.6
C=CC(=O)C(C)PNC>>C[C@H]1PN(C)[C@@H](C)C1=O,87.7 ± 0.7,-15.3 ± 0.6
C=CC(=O)C(C)PNC>>CC1PN(C)CCC1=O,93.3 ± 0.6,-16.6 ± 0.7
C=CC(=O)C(C)PNC>>CNPC1CCCC1=O,94.8 ± 0.7,-16.8 ± 0.6
C[C@@]1(Cl)[C@H]2NS[C@]1(C)O2>>CC(=O)C(C)(Cl)/C=[NH+]\[S-],18.3 ± 0.6,-9.1 ± 0.7
C[C@@]1(Cl)[C@H]2NS[C@]1(C)O2>>CC(=S=N)C(C)(Cl)C=O,35.5 ± 0.7,8.6 ± 0.6
C[C@@]1(Cl)[C@H]2NS[C@]1(C)O2>>C[C@@]1(Cl)C=NS[C@]1(C)O,57.2 ± 0.6,-25.1 ± 0.6
CC(=S)NC(CN)CC#N>>CC(=N)S.N#CC/C=C/N,61.0 ± 0.7,29.1 ± 0.7
CC(=S)NC(CN)CC#N>>C[C@]1(S)N=C=C[C@H](CN)N1,67.2 ± 0.7,60.1 ± 0.7
CC(=S)NC(CN)CC#N>>CC(=S)NC1CNC(=N)C1,68.6 ± 0.7,-4.5 ± 0.7
CC(=S)NC(CN)CC#N>>C/C([S-])=N/C(CN)CC#[NH+],69.4 ± 0.7,63.3 ± 0.7
CC(=S)NC(CN)CC#N>>C.N#CCC(CN)N=C=S,92.1 ± 0.7,16.1 ± 0.7
CC(=S)NC(CN)CC#N>>CC(=S)/N=C/CC#N.CN,116.0 ± 0.7,36.3 ± 0.7
C/C=N/OC(N)(CN)COC>>CCN=O.COCC(=N)CN,55.0 ± 0.8,32.5 ± 0.8
CC(C)(CO)CN[SiH3]>>C=C(C)CO.CN[SiH3],87.7 ± 2.1,27.8 ± 0.6
CC(C)(CO)CN[SiH3]>>CC(C)(C=N)CO.[SiH4],88.7 ± 0.6,34.8 ± 0.6
CC(C)(CO)CN[SiH3]>>CC(C)(C=O)CN[SiH3].[H][H],91.7 ± 0.6,26.4 ± 0.6
CC(C)(CO)CN[SiH3]>>C=O.CC(C)CN[SiH3],95.2 ± 0.6,22.1 ± 0.6
CC(C)(CO)CN[SiH3]>>C=N[SiH3].CC(C)CO,101.4 ± 0.6,28.3 ± 0.6
O=C1C=NC1>>C=NC=C=O,31.4 ± 0.3,0.6 ± 0.4
O=C1C=NC1>>C#N.C=C=O,40.6 ± 2.0,-1.1 ± 0.3
O=C1C=NC1>>[C-]#[N+]CC=O,59.5 ± 0.7,-2.0 ± 0.4
O=C1C=NC1>>C1=NC12CO2,77.3 ± 0.3,44.4 ± 0.4
O=C1C=NC1>>C1=N[C@H]2O[C@@H]12,85.0 ± 2.0,42.0 ± 0.3
O=C1C=NC1>>OC1=CN=C1,96.8 ± 0.4,44.2 ± 0.4
O=C1C=NC1>>OC12[C]N1C2,97.8 ± 0.3,60.1 ± 0.4
CSCC1(C=O)CS1>>CSCC(=C=O)CS,51.7 ± 2.1,5.3 ± 0.6
CSCC1(C=O)CS1>>CSC/C(C=O)=C/S,52.0 ± 2.1,0.2 ± 0.6
CSCC1(C=O)CS1>>CS/C=C(\C=O)CS,61.0 ± 2.1,0.3 ± 0.6
CSCC1(C=O)CS1>>C=[S+]CC(C=O)C[S-],74.9 ± 2.1,53.8 ± 2.1
NC1(F)OCN1O>>C=NO.NC(=O)F,34.0 ± 0.5,-20.7 ± 0.5
NC1(F)OCN1O>>C=O.N/C(F)=N\O,38.5 ± 0.5,5.4 ± 0.5
NC1(F)OCN1O>>F.N=C1OCN1O,40.9 ± 0.5,12.6 ± 0.5
NC1(F)OCN1O>>C=O.N/C(F)=N/O,42.3 ± 0.5,8.5 ± 0.5
NC1(F)OCN1O>>[NH3+][C-](F)OCN=O,69.3 ± 0.5,59.6 ± 0.5
C[SiH](F)Br.Cc1ncc(CO)o1>>C[C@H]1N=C[C@](CO)([Si@@](C)(F)Br)O1,33.6 ± 0.9,-9.2 ± 0.8
C[SiH](F)Br.Cc1ncc(CO)o1>>C[C@]1([Si@@](C)(F)Br)N=C[C@H](CO)O1,40.0 ± 0.9,-7.5 ± 0.8
C[SiH](F)Br.Cc1ncc(CO)o1>>C[Si](O)(F)Br.Cc1cnc(C)o1,54.8 ± 0.8,-51.9 ± 0.8
C[SiH](F)Br.Cc1ncc(CO)o1>>C[C@H]1N=C[C@](CO)(C[Si@@H](F)Br)O1,63.3 ± 0.8,-0.8 ± 0.8
C/C=C(/N)C(S)(Cl)Cl>>C/C=C(/N)C(=S)Cl.Cl,35.9 ± 0.6,2.2 ± 0.6
CCB(S)CN.O=Nc1n[nH]o[nH]o1>>CCB(S)CNN=O.c1n[nH]o[nH]o1,58.5 ± 1.2,-10.5 ± 1.0